Calculated relative energies of isomers, kJ/mol (gas phase, no zero-point energy; best shapes found; from a machine-learned potential)

isomer,energy
CCc1[nH]ccc1C,0
CCn1ccc(C)c1,19 ± 2
CCC1N=CC=C1C,51 ± 2
CCC1=NC=CC1C,59 ± 2
CCC1(C)C=CN=C1,79 ± 2

isomer,energy
CC1(C)/C(=C\C=N)CCC1F,0
C=C1[C@H](F)CC[C@]1(C)/C=C\N,16 ± 3
C=C1[C@H](F)CC[C@]1(C)CC=N,19 ± 3
C=CC(F)CC/C(C)=C\C=N,77 ± 3
C=CC(F)/C(C)=C(C)/C=C\N,86 ± 3

isomer,energy
C=C1C=CC=C(N)C1,0
NC1=CC=CC12CC2,55 ± 2
C=C1C=C[C@H]2C[C@@]12N,71 ± 2
NC12C=CC=C1CC2,123 ± 2
NC1C=CC2=C1CC2,157 ± 2

isomer,energy
C[C@H]1[C@@H]2OCO[C@H]1CO2,0
COCC1C=COCO1,87 ± 2
CO/C=C/C=C\OCO,119 ± 2

isomer,energy
CC(=P)C(CO)CBr,0
C/C(P)=C(\CO)CBr,2 ± 2
C=C(CO)C(C)(P)Br,10 ± 2

isomer,energy
C=C[C@H](C)[C@H](N)CC,0
C[C@H]1[C@H](C)[C@H](N)[C@@H]1C,4 ± 2
CC[C@H]1N[C@@H](C)[C@@H]1C,12 ± 2